Calculated reactions (gas phase, electronic energies; closed-shell steps only; ±3 kJ/mol)

CN[C@H]1C[C@H]1C[SiH](C)C
- C/N=C/C(C)C[SiH](C)C: Ea = 247 kJ/mol